Calculated start, saddle point and product (gas phase, electronic energies; machine-learned potential, ±0.5 kcal/mol)

C[C@@H](O)C[C@H](C)Br → Br.C/C=C\C(C)O (loss of hydrogen bromide)

Reactant (Å):
C 0.79 -0.94 -2.00
C 0.59 -0.49 -0.56
O 1.71 0.26 -0.10
C -0.62 0.43 -0.43
C -1.23 0.53 0.95
C -0.29 0.91 2.06
Br -2.08 -1.20 1.41
H 0.87 -0.07 -2.66
H 1.71 -1.52 -2.09
H -0.04 -1.56 -2.33
H 0.44 -1.36 0.07
H 2.49 -0.30 -0.16
H -1.39 0.11 -1.13
H -0.31 1.43 -0.73
H -2.08 1.20 0.92
H 0.17 1.87 1.82
H 0.51 0.18 2.17
H -0.82 1.00 3.01

Transition state (Å), 51.8 kcal/mol above it:
C 0.88 -0.64 -2.03
C 0.77 -0.17 -0.59
O 1.75 0.81 -0.27
C -0.57 0.48 -0.34
C -0.97 0.81 0.97
C -0.29 0.36 2.19
Br -2.86 -1.33 0.76
H 0.75 0.20 -2.71
H 1.85 -1.09 -2.21
H 0.11 -1.38 -2.24
H 0.87 -1.03 0.07
H 2.61 0.46 -0.53
H -1.43 -0.37 -0.26
H -0.94 1.14 -1.12
H -1.84 1.44 1.07
H 0.56 1.04 2.32
H 0.12 -0.64 2.07
H -0.94 0.40 3.06

Product (Å), at 19.7 kcal/mol:
C 0.59 -0.73 -2.00
C 0.79 -0.13 -0.62
O 2.03 0.57 -0.54
C -0.29 0.87 -0.30
C -0.73 1.17 0.92
C -0.23 0.60 2.21
Br -2.43 -2.14 0.42
H 0.59 0.05 -2.75
H 1.38 -1.44 -2.23
H -0.36 -1.27 -2.05
H 0.78 -0.93 0.13
H 2.73 -0.03 -0.81
H -1.87 -0.83 0.30
H -0.72 1.39 -1.15
H -1.51 1.92 1.01
H 0.16 1.41 2.84
H 0.57 -0.11 2.06
H -1.03 0.12 2.77

Changing bonds at start, saddle and product (Å; atoms numbered as listed): C4–H13 1.09, 1.22, 2.40; C5–Br7 1.97, 2.86, 3.75; Br7–H13 2.94, 2.00, 1.43